Calculated reactions, lowest barriers found (gas phase, no zero-point energy; products apart; closed-shell steps only; ±0.8 kcal/mol)

CCN1NCCCC(C)C1=O
1. CC/N=C(\O)C(C)CCC=N; ΔE 0.9 kcal/mol, Ea = 67.6 kcal/mol
2. C/C=N/C(=O)C(C)CCCN; ΔE -3.8 kcal/mol, Ea = 88.1 kcal/mol
3. C=C.CC1CCCNNC1=O; ΔE 24.0 kcal/mol, Ea = 92.4 kcal/mol
4. CC/N=N/CCCC(C)C=O; ΔE 24.9 kcal/mol, Ea = 93.7 kcal/mol
5. CCCCCN1C(=O)N1CC; ΔE 35.3 kcal/mol, Ea = 93.9 kcal/mol
6. C=NN(CC)C(=O)C(C)CC; ΔE 7.5 kcal/mol, Ea = 103.1 kcal/mol